Lowest calculated barriers found (electronic energies, gas phase; relative to separate molecules; products apart, ions in contact; from a machine-learned potential, ±0.7 kcal/mol)

{"reactant": "C=C1NC12CO2.CN(S)C(=O)Br", "reactions_kcal_mol": [{"product": "CN(S)[C@@](O)(Br)CC1=N[C@@]12CO2", "barrier": 24.6, "reaction_energy": -14.3, "type": "addition"}, {"product": "CN(S)[C@@H](Br)OCC1=N[C@@]12CO2", "barrier": 56.1, "reaction_energy": 3.6, "type": "addition"}]}

{"reactant": "O=C(O)C[SiH3].[CH2-][S+](C)C", "reactions_kcal_mol": [{"product": "C[S+](C)C.O=C([O-])C[SiH3]", "barrier": -12.4, "reaction_energy": -24.4, "type": "hydrogen transfer between molecules"}, {"product": "C[S+](C)C.[O-]/C(O)=C\\[SiH3]", "barrier": 18.7, "reaction_energy": -0.5, "type": "hydrogen transfer between molecules"}, {"product": "CSC.C[SiH2]CC(=O)O", "barrier": 19.1, "reaction_energy": -64.0}]}